Computed reactions, easiest found (electronic energies, gas phase; relative to separate molecules; ±0.8 kcal/mol)

product, reaction energy, barrier (kcal/mol)

Start: C#CN(N)CC.CP1CBNS1
C#C[N+](N)(CC)[BH-]1CP(C)SN1	-2.2	2.9